[1,3] hydrogen shift: 25 computed examples (gas phase, no zero-point energy; closed-shell steps only; from a machine-learned potential)

barrier in kcal/mol
C=CNC(O)(O)C(C)N | C/C=N/C(O)(O)C(C)N | 65.8 ± 0.6
NC1(S)CCC=C(F)C1=O | [NH3+]C1([S-])CCC=C(F)C1=O | 38.1 ± 0.7
Nc1cnc[nH]1 | [NH3+]c1c[n-]cn1 | 52.9 ± 0.4
CC(O)C1=CC1=S | CC(O)C1=C=C1S | 74.2 ± 0.5
C/C=[O+]/COC | CCO/C=[O+]/C | 45.0 ± 0.2
O/C=C/C1=NCCN1S | O=CCC1=NCCN1S | 60.9 ± 0.6
C=CC(C)N1CCC1 | C=[C-]C(C)[NH+]1CCC1 | 69.7 ± 0.6
C/C=N/CSCCCO | C=CNCSCCCO | 70.3 ± 0.6
C/C=C/CC(N)S | C/C=C/CC([NH3+])[S-] | 31.6 ± 0.5
CCC(=O)C(=S)C(C)O | CCC(=O)/C(S)=C(/C)O | 56.0 ± 0.6
Oc1cnc[nH]1 | O=C1CN=CN1 | 67.0 ± 0.4
Oc1cnc[nH]1 | [OH2+]c1c[n-]cn1 | 69.6 ± 0.4
CC=C=CN(C)N | CC=C=[C-]N(C)[NH3+] | 64.8 ± 0.5
CCC(=C=C(S)OC)/N=N/C | C=NNC(=C=C(S)OC)CC | 69.3 ± 0.8
COc1ccc(C/C([O-])=C\C(=O)COC(F)(F)F)cc1 | COc1ccc(CC(=O)C/C([O-])=C/OC(F)(F)F)cc1 | 65.6 ± 1.4
C=C(N)C1=COC1 | CC(=N)C1=COC1 | 61.6 ± 0.5
CCC(=S)B/N=N/C | C/C=C(\S)B/N=N/C | 62.1 ± 0.6
[C-]#[N+]CC(C)=C=C=O | [C-]#[N+]/C=C(/C)C=C=O | 64.7 ± 0.6
CNN(CPC=C=S)PN | CNN(C/P=C/C=S)PN | 42.1 ± 0.7
CCC(COC)(NCS)ON | CCC(COC)([NH2+]C[S-])ON | 30.8 ± 0.8
C/C=C(\CO)C(C)=S | C=C(S)/C(=C/C)CO | 58.6 ± 0.6
CC1C[SiH2]C=C(N)S1 | CC1C[SiH2]C=C([NH-])[SH+]1 | 61.0 ± 0.6
C[C@@]1(CO)CC[C@@H]1C=O | CC1(CO)CC/C1=C/O | 72.2 ± 0.4
CC(N)CN=O | CC(N)/C=N\O | 64.7 ± 0.5
CC/C(N)=N\N | CCC(=N)NN | 45.2 ± 0.4